[R]C=CN(C)C with formonitrile oxide ([3+2] cycloaddition): calculated barriers against R (gas phase, electronic energies; relative to separate molecules; lowest routes found; machine-learned potential, ±3 kJ/mol)

R = dimethylamino: C#[N+][O-].CN(C)/C=C/N(C)C → CN(C)[C@H]1C=NO[C@@H]1N(C)C

| R | barrier (kJ/mol) | reaction energy (kJ/mol) |
|---|---|---|
| methyl | 37 | -199 |
| difluoromethyl | 37 | -186 |
| dihydroxyboryl | 38 | -164 |
| trifluoromethyl | 39 | -181 |
| carboxymethyl | 41 | -194 |
| chloro | 42 | -194 |
| carbamoyl | 42 | -171 |
| 4-pyridyl | 43 | -178 |
| dimethylamino | 44 | -190 |
| H | 44 | -196 |
| cyclobutyl | 45 | -198 |